Lowest calculated barriers found (gas phase, electronic energies; reactants and products apart; from a machine-learned potential)

Reactant: BC.C=C/C=C/CC
Product: CBCC/C=C/CC
Reaction energy: -124 ± 2 kJ/mol
Barrier: -16 ± 2 kJ/mol

---

Reactant: C=NC1=NC/C1=C\C
Product: C=NC(=C=CC)N=C
Reaction energy: 61 ± 2 kJ/mol
Barrier: 179 ± 2 kJ/mol

Reactant: C=NC1=NC/C1=C\C
Product: CC#CCN=C=NC
Reaction energy: 22 ± 2 kJ/mol
Barrier: 246 ± 2 kJ/mol

Reactant: C=NC1=NC/C1=C\C
Product: C=NC1=N[C@@H]2[C@@H](C)[C@H]12
Reaction energy: 71 ± 2 kJ/mol
Barrier: 331 ± 9 kJ/mol

Reactant: C=NC1=NC/C1=C\C
Product: C/C=C1C=NC\1=N/C
Reaction energy: -1 ± 2 kJ/mol
Barrier: 368 ± 2 kJ/mol

Reactant: C=NC1=NC/C1=C\C
Product: C=NC1=C(CC)C=N1
Reaction energy: 122 ± 2 kJ/mol
Barrier: 380 ± 3 kJ/mol

---

Reactant: C=C/C=C/F.[SiH4]
Product: FC/C=C\C[SiH3]
Reaction energy: -113 ± 2 kJ/mol
Barrier: 141 ± 2 kJ/mol

Reactant: C=C/C=C/F.[SiH4]
Product: C/C=C\C(F)[SiH3]
Reaction energy: -98 ± 2 kJ/mol
Barrier: 142 ± 2 kJ/mol

Reactant: C=C/C=C/F.[SiH4]
Product: FC/C=C/C[SiH3]
Reaction energy: -118 ± 2 kJ/mol
Barrier: 223 ± 2 kJ/mol

Reactant: C=C/C=C/F.[SiH4]
Product: C=CCC(F)[SiH3]
Reaction energy: -93 ± 2 kJ/mol
Barrier: 246 ± 9 kJ/mol

Reactant: C=C/C=C/F.[SiH4]
Product: C=CC([SiH3])CF
Reaction energy: -109 ± 2 kJ/mol
Barrier: 248 ± 2 kJ/mol

---

Reactant: C/C=C/[Si](C)(C)C.[SiH4]
Product: CC([SiH3])C[Si](C)(C)C
Reaction energy: -107 ± 2 kJ/mol
Barrier: 222 ± 2 kJ/mol

Reactant: C/C=C/[Si](C)(C)C.[SiH4]
Product: CCC([SiH3])[Si](C)(C)C
Reaction energy: -121 ± 2 kJ/mol
Barrier: 225 ± 2 kJ/mol

Reactant: C/C=C/[Si](C)(C)C.[SiH4]
Product: C/C=C/[SiH](C)C.C[SiH3]
Reaction energy: 4 ± 2 kJ/mol
Barrier: 300 ± 2 kJ/mol

Reactant: C/C=C/[Si](C)(C)C.[SiH4]
Product: C=CC.C[Si](C)(C)[SiH3]
Reaction energy: 9 ± 2 kJ/mol
Barrier: 317 ± 3 kJ/mol

Reactant: C/C=C/[Si](C)(C)C.[SiH4]
Product: C[Si](C)(C)/C=C/C[SiH3].[H][H]
Reaction energy: 22 ± 2 kJ/mol
Barrier: 328 ± 2 kJ/mol